[R]CNC(C)=O ([1,3] hydrogen shift): computed barriers for 40 substituents R (gas phase, no zero-point energy; lowest routes found; ±0.6 kcal/mol)

R = trifluoromethoxy: CC(=O)NCOC(F)(F)F → C/C(O)=N\COC(F)(F)F

R,barrier / kcal/mol,reaction energy / kcal/mol
dimethylamino,49,14
methylsulfinyl,50,13
carbamoyl,47,13
isopropyl,46,13
2-hydroxyethyl,51,17
phenoxy,48,13
ethynyl,46,13
acetamido,50,16
fluoro,45,14
hydroxy,48,16
carboxy,49,14
difluoromethyl,47,13
oxiranyl,47,15
chloro,45,13
formyl,49,14
mercapto,47,14
H,45,13
cyclobutyl,46,14
methyl,45,13
acetyl,49,15
dihydroxyboryl,52,14
acetoxy,46,15
amino,46,14
4-chlorophenyl,48,14
methylthio,48,14
cyclopropyl,46,14
chloromethyl,47,14
trifluoromethoxy,47,14
4-cyanophenyl,47,14
methoxymethyl,48,15
allyl,47,14
trimethylsilyl,45,14
aminomethyl,47,14
methoxy,47,15
fluoromethyl,47,13
trifluoromethyl,47,13
2-thienyl,48,13
ethyl,46,14
silyl,47,15
dimethylphosphino,47,15